Ring closure (ring of 6), calculated (gas phase, electronic energies; closed-shell steps only; from a machine-learned potential, ±0.03 eV)

(barrier, reaction energy; eV)
C=C=NC#C/N=C(\C)CC | C=C1N=C=C=NC1(C)CC | 3.02 | 1.48
CC(CN)CC=C=CF | CC1CC=C([CH-]F)[NH2+]C1 | 1.50 | 1.11
C=C/C=C(/C)C#CF | CC1=C=C(F)CC=C1 | 1.24 | -0.36
C#C/C(=C\C(=C)C)C(C)N | CC1=CC(C(C)N)=C=CC1 | 1.61 | 0.36
C/C=C(C)/C=C(/O)C(=O)F | CC1=CC(O)=C(F)OC1C | 1.40 | 0.51